Reactions found by calculation (gas phase, no zero-point energy; products apart; closed-shell steps only)

C=C([C@@H](O)/C(O)=[CH:2]/[Si@H](O)S)[SH:1] → C=C([C@@H](O)C(=[OH+])[CH2:2][Si@H](O)S)[S-:1] ([1,5] hydrogen shift): broken S1-H3; formed C2-H3; barrier 1.34 ± 0.03 eV   reaction energy 1.03 ± 0.03 eV

O[Si@H](S)/C=[C:3](/[C@H:2](O)C(S)=[CH2:1])[OH:4] → O/[CH:2]=C(/S)[CH3:1].O[SiH](S)C=[C:3]=[O:4] (fragmentation): broken C2-C3, O4-H5; formed C1-H5; barrier 1.60 ± 0.03 eV   reaction energy 0.45 ± 0.03 eV

O[C@@H](/C([OH:3])=[CH:4]/[Si@H](O)S)[C:2](S)=[CH2:1] → O[C@H]1C(=[O:3])[C@@H:4]([Si@H](O)S)[CH2:1][C@@H:2]1S (rearrangement): broken O3-H5; formed C1-C4, C2-H5; barrier 3.06 ± 0.03 eV   reaction energy -1.03 ± 0.03 eV


COC1CC=C([OH:2])/C1=[N:1]/C → COC1CC=C([O-:2])/C1=[NH+:1]/C ([1,4] hydrogen shift): broken O2-H3; formed N1-H3; barrier 0.96 ± 0.03 eV   reaction energy 0.61 ± 0.03 eV


C1=NC[N:2]([CH3:3])[NH:4]C1=[CH2:1] → C(=N/C[N:2]=[CH2:3])/C([CH3:1])=[NH:4] (rearrangement): broken N2-N4, C3-H5; formed C1-H5; barrier 2.09 ± 0.02 eV   reaction energy -0.24 ± 0.02 eV

CN1NC(=[CH2:1])C=N[CH2:2]1 → CN1NC([CH3:1])=CN=[CH:2]1 ([1,5] hydrogen shift): broken C2-H3; formed C1-H3; barrier 2.86 ± 0.03 eV   reaction energy -0.22 ± 0.02 eV

C=C1N[N:3]([CH3:4])[CH2:2]N=[CH:1]1 → C=C(N[N:3]=[CH2:4])[CH2:1]N=[CH2:2] (rearrangement): broken C2-N3, C4-H5; formed C1-H5; barrier 3.08 ± 0.03 eV   reaction energy 0.53 ± 0.02 eV

C=C1C=NC[N:1]([CH3:2])[NH:3]1 → C=C(/C=N\C[N:1]=[CH2:2])[NH2:3] (rearrangement): broken N1-N3, C2-H4; formed N3-H4; barrier 3.48 ± 0.02 eV   reaction energy -0.25 ± 0.02 eV

C=C1[CH:1]=N[CH2:2][N:3](C)[NH:4]1 → C=C([CH2:1]N=[CH2:2])/[N:4]=[N:3]\C (rearrangement): broken C2-N3, N4-H5; formed C1-H5; barrier 3.61 ± 0.03 eV   reaction energy 1.09 ± 0.02 eV


C/C=C/[C@@:1]1([NH2:2])C[C@H:3]1OC → C/C=C/[C:1](C[CH2:3]OC)=[NH:2] (rearrangement): broken C1-C3, N2-H4; formed C3-H4; barrier 2.54 ± 0.03 eV   reaction energy -0.73 ± 0.03 eV


C[C@@H](N)[C@H:1]1CC[C@@H:2]1[Br:3] → CC(N)[C:1]1=[CH:2]CC1.[BrH:3] (loss of hydrogen bromide): broken C1-H4, C2-Br3; formed Br3-H4; barrier 2.42 ± 0.03 eV   reaction energy 1.11 ± 0.03 eV

C[C@@H](N)[C@H]1C[CH2:1][C@@H:2]1[Br:3] → C[C@@H](N)[C@H]1C[CH:1]=[CH:2]1.[BrH:3] (loss of hydrogen bromide): broken C1-H4, C2-Br3; formed Br3-H4; barrier 2.53 ± 0.03 eV   reaction energy 1.20 ± 0.03 eV

Br[C@H]1CC[C@@H]1[C@@H:2]([CH3:1])[NH2:3] → Br[C@H]1CC[C@@H]1[CH:2]=[CH2:1].[NH3:3] (loss of ammonia): broken C1-H4, C2-N3; formed N3-H4; barrier 3.18 ± 0.02 eV   reaction energy 0.76 ± 0.02 eV

Br[C@H]1CC[C@@H]1[C@@H:2]([CH3:1])[NH2:3] → Br[C@H]1CC[C@@H]1[CH:2]=[NH:3].[CH4:1] (loss of methane): broken C1-C2, N3-H4; formed C1-H4; barrier 3.73 ± 0.09 eV   reaction energy 0.76 ± 0.02 eV


CN[C:1]#C[CH:2]1C[O:3]1 → CN[C:1]1=C=[CH:2]C[O:3]1 ([1,3] shift of a group): broken C2-O3; formed C1-O3; barrier 2.03 ± 0.02 eV   reaction energy -0.68 ± 0.02 eV

CNC#C[CH:1]1[CH2:2][O:3]1 → CNC#C[CH2:1][CH:2]=[O:3] (rearrangement): broken C1-O3, C2-H4; formed C1-H4; barrier 2.03 ± 0.09 eV   reaction energy -0.99 ± 0.02 eV

C[NH:1]C#C[CH:2]1C[O:3]1 → C[N:1]=C=C=[CH:2]C[OH:3] (rearrangement): broken N1-H4, C2-O3; formed O3-H4; barrier 2.44 ± 0.02 eV   reaction energy -0.54 ± 0.02 eV

CN[C:1]#C[CH:2]1[CH2:3][O:4]1 → CN[CH:1]=C=[CH:2][CH:3]=[O:4] (rearrangement): broken C2-O4, C3-H5; formed C1-H5; barrier 2.69 ± 0.02 eV   reaction energy -1.31 ± 0.02 eV

CNC#C[CH:1]1[CH2:2][O:3]1 → CNC#C[C:1]([CH3:2])=[O:3] (rearrangement): broken C1-H4, C2-O3; formed C2-H4; barrier 2.77 ± 0.09 eV   reaction energy -1.37 ± 0.02 eV